Calculated reactions, lowest barriers found (gas phase, electronic energies; machine-learned potential, ±0.5 kcal/mol)

# [BH2-]1O[N+]12CCCO2

| product | reaction energy (kcal/mol) | barrier (kcal/mol) | kind |
|---|---|---|---|
| O=[N+]1[BH2-]OCCC1 | -20.2 | 31.5 |  |